Calculated barriers (gas phase, no zero-point energy; relative to separate molecules; closed-shell steps only; machine-learned potential)

reaction, barrier (kcal/mol)
N[C@H](O)N1C(=O)[C@@H]1OCOO >> NC=O.O=C1NC1OCOO  26 ± 1
N[C@H](O)N1C(=O)[C@@H]1OCOO >> NC(O)/N=C\OCOO.[C-]#[O+]  27 ± 1
N=C=C(Cl)C(F)(F)[SiH3] >> N=CC1(Cl)[SiH2]C1(F)F  45 ± 1
N=C=C(Cl)C(F)(F)[SiH3] >> F.N#C/C(Cl)=C(\F)[SiH3]  48 ± 1
N=C=C(Cl)C(F)(F)[SiH3] >> N=C([SiH3])C(Cl)=C(F)F  55 ± 1
N=C=C(Cl)C(F)(F)[SiH3] >> FC(F)([SiH3])C1(Cl)C=N1  64 ± 1
N=C=C(Cl)C(F)(F)[SiH3] >> N#CC(Cl)=C(F)F.[SiH4]  66 ± 1
N=C=C(Cl)C(F)(F)[SiH3] >> N=C=C(F)C(F)([SiH3])Cl  78 ± 1
S=C=C1C/C1=C/S >> C=C(C=S)C=C=S  23 ± 2
S=C=C1C/C1=C/S >> S=C[C@]12C[C@H]1C2=S  39 ± 1
S=C=C1C/C1=C/S >> S=C1C2=C(C2)C1S  73 ± 1
NCC1NN=NS1 >> N#N.N=C(S)CN  28 ± 1
NCC1NN=NS1 >> N#N.NCC1NS1  33 ± 2
CCC(C)(C)OCC(C)C >> C=C(C)CC.CC(C)CO  67 ± 1
CCC(C)(C)OCC(C)C >> CC(C)C=O.CCC(C)C  90 ± 2
CCC(C)(C)OCC(C)C >> C.C=C(CC)OCC(C)C  92 ± 2
CC12CC1=C=CC=C2O >> CC1=C(O)C=CC#CC1  4 ± 1
CC12CC1=C=CC=C2O >> CC12CC1=C=CCC2=O  59 ± 1
C/C=C(/SCN)C(C)N >> C=N.CCC(=S)C(C)N  38 ± 1
C/C=C(/SCN)C(C)N >> C=C/C(=C\C)SCN.N  77 ± 1
C/C=C(/SCN)C(C)N >> C.C=C/C(=C\N)SCN  83 ± 1
CONC(/C=C/O)=C/N >> C=O.N=C(/C=C/O)CN  25 ± 1
CONC(/C=C/O)=C/N >> CON/C(C=N)=C/CO  35 ± 1
CONC(/C=C/O)=C/N >> CO/N=C(\C=C\O)CN  51 ± 1
CONC(/C=C/O)=C/N >> CON[C@]1(C=N)C[C@@H]1O  63 ± 1
CB1NS1.CC1NC[SiH2]1 >> C/C=[NH+]\C[SiH2]NB(C)[S-]  16 ± 2
CB1NS1.CC1NC[SiH2]1 >> CB1N[SiH2]CNC(C)S1  32 ± 2
CB1NS1.CC1NC[SiH2]1 >> CB(S)N[Si@H]1CN[C@@H]1C  32 ± 2
C#CC(F)N(O)SCCl >> C#C/C=[N+](\[O-])SCCl.F  31 ± 1
C#CC(F)N(O)SCCl >> C#CC(F)N=O.SCCl  56 ± 1
C#CC(F)N(O)SCCl >> C=C1ON(SCCl)C1F  79 ± 1
CC(=S)SN.OC/N=C/Cl >> C=C(SN)SC(Cl)NCO  27 ± 1
CC(=S)SN.OC/N=C/Cl >> C[C@H](SN)S[C@H](Cl)/N=C\O  28 ± 1
CC1=NC(S)(CO)CC1 >> CC1=CCC(CO)=N1.S  51 ± 1
CC1=NC(S)(CO)CC1 >> C=O.CC1CCC(S)=N1  60 ± 1
CC1=NC(S)(CO)CC1 >> CC1=NC(CO)=CC1.S  61 ± 1
CC1=NC(S)(CO)CC1 >> CC/C(C)=N\C(=S)CO  72 ± 1
CC1=NC(S)(CO)CC1 >> C[C@H]1CC[C@]2(CO)SN12  72 ± 2
CC1=NC(S)(CO)CC1 >> C=C1CCC(S)(CO)N1  75 ± 1